Isomers by computed energy, kcal/mol (electronic energies, gas phase; best shapes found; ±0.6 kcal/mol)

C=CC(=O)NC(C)=O  0.0
C=C/C(O)=N\C(C)=O  12.4
C=C=C(O)/N=C(/C)O  43.5
C=C=C(O)NC(=C)O  60.1

B/C(F)=C(\CC)C(=S)Cl  0.0
CC[C@@]1(C(=S)Cl)B[C@H]1F  17.1
B=C(F)/C(CC)=C(\S)Cl  32.3

CC1N=C(F)C=C1Cl  0.0
FC1=NC=CC(Cl)C1  0.0
FC1=NCCC(Cl)=C1  0.2
FC1=NCC(Cl)C=C1  1.5
FC1=NC[C@@H]2[C@H](Cl)[C@H]12  14.7
C=C/N=C(F)\C=C\Cl  22.3
FC1=C[C@@H](Cl)[C@@H]2CN12  27.9
FC1=N[C@H]2C[C@@H]1[C@H]2Cl  28.3

COP(=O)(O)OCC(F)(F)F  0.0
COP1(O)(F)OCC(F)(F)O1  2.8
COP(=O)(O)OC(F)(F)CF  5.6
C[OH+]P(=O)([O-])OCC(F)(F)F  29.3
COP(=O)([O-])[OH+]CC(F)(F)F  32.4
COP1(O)(O)OC1C(F)(F)F  43.3
OP1(O)(OCC(F)(F)F)CO1  48.2